[4+2] cycloaddition: 10 computed examples (gas phase, electronic energies; relative to separate molecules; machine-learned potential)

barrier in kcal/mol
- C=C=O.c1ccoc1 → O=C1C[C@H]2C=C[C@@H]1O2: 34.9 ± 0.4
- C[Si](C)(C)C=C=O.c1c[nH]cn1 → C[Si](C)(C)[C@H]1C(=O)[C@H]2N=C[C@@H]1N2: 40.7 ± 0.8
- CN(C)/C=C\F.c1ccoc1 → CN(C)[C@H]1[C@@H](F)[C@@H]2C=C[C@H]1O2: 29.4 ± 0.8
- C=P.CN(C)/C=C/S(C)(=O)=O → CN(C)C1C=S(C)(=O)OCP1: 44.7 ± 0.8
- C=CO.O=C=CCc1ccccc1 → O=C=CC[C@@]12C=C[C@@H](C=C1)[C@H](O)C2: 43.0 ± 0.5
- O=C=Cc1ccco1.c1cc[nH]c1 → O=C=CC1=C[C@H]2[C@@H](O1)[C@H]1C=C[C@@H]2N1: 36.1 ± 0.9
- C=CC(=C)C.O=C=Cc1cccs1 → CC1=CC[C@H]2C=CS[C@@]2(C=C=O)C1: 32.9 ± 0.9
- CC(C)C=C=O.c1ccncc1 → CC(C)[C@H]1C(=O)[C@H]2C=C[C@@H]1C=N2: 40.5 ± 0.9
- CN(C)/C=C/S.Oc1ccccc1 → CN(C)[C@H]1[C@@H]2C=C[C@@](O)(C=C2)[C@@H]1S: 44.6 ± 0.9
- C#N.O=C=Cc1ccc(C(F)(F)F)cc1 → O=C1C=C2C=CC(C(F)(F)F)=CC2C=N1: 34.7 ± 1.1